Calculated reaction path (electronic energies, gas phase; ±0.4 kcal/mol)

C=C1NNC1Cl → C=C1C=NN1.Cl (loss of hydrogen chloride)

Reactant (Å):
C 1.1 1.2 -0.8
C 0.3 0.3 -0.4
N 0.0 -1.1 -0.8
N -1.2 -1.1 0.1
C -0.9 0.2 0.6
Cl -0.3 0.2 2.3
H 1.8 0.9 -1.6
H 1.1 2.2 -0.4
H 0.7 -1.7 -0.3
H -1.2 -1.8 0.8
H -1.7 1.0 0.6

Transition state (Å), 24.9 kcal/mol above it:
C 1.0 1.3 -0.9
C 0.2 0.4 -0.5
N 0.1 -1.1 -0.6
N -1.1 -1.0 0.1
C -1.1 0.3 0.3
Cl 0.8 -0.9 2.3
H 1.8 1.0 -1.6
H 0.8 2.3 -0.7
H 0.7 -1.4 0.2
H -1.6 -1.7 0.6
H -1.7 1.0 0.9

Product (Å), at 0.8 kcal/mol:
C 0.8 1.6 -1.4
C 0.2 0.7 -0.7
N 0.5 -0.7 -0.4
N -0.5 -0.7 0.6
C -0.9 0.5 0.3
Cl -1.1 -3.1 2.6
H 1.7 1.3 -2.0
H 0.4 2.6 -1.5
H 1.4 -0.9 0.1
H -1.0 -2.1 1.8
H -1.7 1.1 0.7

Changing bonds at start, saddle and product (Å; atoms numbered as listed): N4–H10 1.01, 1.01, 1.91; C5–Cl6 1.80, 2.94, 4.34; Cl6–H10 2.68, 3.05, 1.30